Calculated reactions and barriers (gas phase, no zero-point energy; relative to separate molecules; products apart, ions in contact; closed-shell steps only; from a machine-learned potential)

CC(=O)[SiH2:1][CH2:2][Cl:3] → CC(=O)[SiH:1]([CH3:2])[Cl:3] (rearrangement): broken Si1-H4, C2-Cl3; formed Si1-Cl3, C2-H4; activation energy 55.0 ± 0.4 kcal/mol, energy change -44.2 ± 0.4 kcal/mol

CC(=[O:1])[SiH2:2]CCl → C/C([OH:1])=[SiH:2]/CCl ([1,3] hydrogen shift): broken Si2-H3; formed O1-H3; activation energy 57.8 ± 0.4 kcal/mol, energy change 27.1 ± 0.4 kcal/mol

ClC[SiH2]C([CH3:1])=[O:2] → ClC[SiH2]C(=[CH2:1])[OH:2] ([1,3] hydrogen shift): broken C1-H3; formed O2-H3; activation energy 66.4 ± 0.4 kcal/mol, energy change 5.9 ± 0.4 kcal/mol

CC(=O)[SiH2:1][CH2:2][Cl:3] → CC(=O)[SiH:1]=[CH2:2].[ClH:3] (loss of hydrogen chloride): broken Si1-H4, C2-Cl3; formed Cl3-H4; activation energy 77.1 ± 2.0 kcal/mol, energy change 34.8 ± 0.4 kcal/mol

C[C:1]#CC1=[N:2]C1.O=N/[CH:3]=[CH:4]\F → C[C:1]1=C=C2C[N:2]2[C@H:4](F)[C@@H:3]1N=O ([4+2] cycloaddition): formed C1-C3, N2-C4; activation energy 28.3 ± 2.1 kcal/mol, energy change -6.5 ± 0.9 kcal/mol

C/[N:1]=C(\C=S)[OH:2].CC=C=C=C=O → CC=C=C=C=O.C[NH:1]C(C=S)=[O:2] (hydrogen shift, carried by another molecule): broken O2-H3; formed N1-H3; activation energy 34.3 ± 0.9 kcal/mol, energy change -17.7 ± 0.8 kcal/mol

C/N=C(\C=S)[OH:3].C[CH:1]=C=C=[C:2]=O → C/N=C(\C=S)[O:3][C:2](=O)C#C[CH2:1]C (addition): broken O3-H4; formed C1-H4, C2-O3; activation energy 37.0 ± 0.8 kcal/mol, energy change -30.6 ± 0.8 kcal/mol

O=C(O)C1=NC2=C[CH:1]2[CH2:2]1 → O=C(O)C(N=C1C=[CH:1]1)=[CH2:2] (ring opening): broken C1-C2; activation energy 37.9 ± 0.7 kcal/mol, energy change -7.2 ± 0.6 kcal/mol

O=C(O)C1=NC2=[CH:1][CH:2]2[CH2:3]1 → O=C(O)C1=NC(=[CH2:1])[CH:2]=[CH:3]1 (rearrangement): broken C1-C2, C3-H4; formed C1-H4; activation energy 45.2 ± 0.7 kcal/mol, energy change -63.8 ± 0.6 kcal/mol

O=[C:1]([OH:2])[C:3]1=NC2=CC2C1 → C1=C2N=[CH:3]CC12.O=[C:1]=[O:2] (loss of carbon dioxide): broken C1-C3, O2-H4; formed C3-H4; activation energy 75.7 ± 0.7 kcal/mol, energy change -3.5 ± 0.6 kcal/mol

O=C(O)[C:1]1=N[C:2]2=[CH:3][CH:4]2C1 → O=C(O)[CH:1]1C[CH:4]=[C:3]=[C:2]=N1 (rearrangement): broken C2-C4, C3-H5; formed C1-H5; activation energy 77.4 ± 0.8 kcal/mol, energy change 8.8 ± 0.7 kcal/mol

CO/N=C(/C#N)[C@H]1[C@H:1](C)[P:2]1[OH:3] → CO/N=C(/C#N)C([CH2:1]C)[P:2]=[O:3] (rearrangement): broken C1-P2, O3-H4; formed C1-H4; activation energy 60.9 ± 0.8 kcal/mol, energy change -4.8 ± 0.8 kcal/mol

CO/N=C(/C#N)[C@H:1]1[C@H](C)[P:2]1[OH:3] → CO/N=C(/C#N)[CH2:1]C(C)[P:2]=[O:3] (rearrangement): broken C1-P2, O3-H4; formed C1-H4; activation energy 61.8 ± 0.8 kcal/mol, energy change -0.5 ± 0.8 kcal/mol

BrCC1C(=[O:3])[CH2:4]1.CC1([C:1]#[N:2])CC1 → CC1([C:1](=[NH:2])[O:3]C2=[CH:4]C2CBr)CC1 (addition): broken C4-H5; formed C1-O3, N2-H5; activation energy 43.5 ± 0.9 kcal/mol, energy change 13.3 ± 0.8 kcal/mol

BrC[CH:4]1CC1=[O:3].CC1([C:1]#[N:2])CC1 → CC1([C:1](=[NH:2])[O:3]C2=[C:4](CBr)C2)CC1 (addition): broken C4-H5; formed C1-O3, N2-H5; activation energy 44.6 ± 0.9 kcal/mol, energy change 13.1 ± 0.8 kcal/mol

C1=CC/C(=[N:3]\[CH2:2][OH:1])CC1 → C1=CCC(=[NH:3])CC1.[O:1]=[CH2:2] (loss of formaldehyde): broken O1-H4, C2-N3; formed N3-H4; activation energy 43.1 ± 0.6 kcal/mol, energy change 16.2 ± 0.6 kcal/mol

C1=C[CH2:3]/C(=N\[CH2:2][OH:1])CC1 → C1=C[CH:3]=C(N=[CH2:2])CC1.[OH2:1] (loss of water): broken O1-C2, C3-H4; formed O1-H4; activation energy 52.0 ± 0.6 kcal/mol, energy change 12.5 ± 0.6 kcal/mol

OC/[N:1]=[C:2]1\C[CH:3]=C[CH2:4]C1 → OC[NH:1][C@@:2]12C[C@@H:3]1C=[CH:4]C2 (rearrangement): broken C4-H5; formed N1-H5, C2-C3; activation energy 66.7 ± 0.6 kcal/mol, energy change 15.4 ± 0.6 kcal/mol

OC/[N:1]=C1\C[CH:2]=C[CH2:3][CH2:4]1 → OC[N:1]1C(=[CH2:4])C[CH:2]1C=[CH2:3] ([3,3] sigmatropic shift): broken C3-C4; formed N1-C2; activation energy 77.0 ± 2.1 kcal/mol, energy change 26.8 ± 0.6 kcal/mol

C=CN(COO)[CH:1]([NH2:2])[OH:3] → C=CN(COO)[CH:1]=[O:3].[NH3:2] (loss of ammonia): broken C1-N2, O3-H4; formed N2-H4; activation energy 41.5 ± 0.6 kcal/mol, energy change -2.7 ± 0.6 kcal/mol

C=CN(COO)[CH:1]([NH2:2])[OH:3] → C=CN(COO)[CH:1]=[NH:2].[OH2:3] (loss of water): broken C1-O3, N2-H4; formed O3-H4; activation energy 44.5 ± 0.6 kcal/mol, energy change 7.5 ± 0.6 kcal/mol

NC(O)[N:2](C=[CH2:1])[CH2:3][O:4][OH:5] → NC(O)/[N:2]=C/[CH2:1][OH:5].[CH2:3]=[O:4] (loss of formaldehyde): broken N2-C3, O4-O5; formed C1-O5; activation energy 45.0 ± 2.1 kcal/mol, energy change -43.7 ± 0.6 kcal/mol

FC1=[C:1]2[C@H:2]([F:3])[C@H:4]12 → FC1=[C:1]([F:3])[CH:2]=[CH:4]1 (rearrangement): broken C1-C4, C2-F3; formed C1-F3; activation energy 41.9 ± 0.5 kcal/mol, energy change -10.9 ± 0.4 kcal/mol

FC1=C2[C@H:1](F)[C@H:2]12 → FC1=[CH:2]C/1=[CH:1]/F (ring opening): broken C1-C2; activation energy 44.5 ± 0.4 kcal/mol, energy change -14.1 ± 0.4 kcal/mol

F[C:1]1=C2[C@@H]1[C@H:2]2[F:3] → F[C:1]1([F:3])C2=[CH:2]C21 ([1,3] shift of a group): broken C2-F3; formed C1-F3; activation energy 48.2 ± 0.5 kcal/mol, energy change -7.8 ± 0.4 kcal/mol

ClCC(N[CH3:1])N[C:2]C1=CC1 → ClC[C@H]1N[CH2:1][C@@H:2](C2=CC2)N1 (rearrangement): broken C1-H3; formed C1-C2, C2-H3; activation energy 26.1 ± 0.7 kcal/mol, energy change -40.5 ± 0.7 kcal/mol

CNC(CCl)[NH:1][C][C:2]1=C[CH2:3]1 → CNC(CCl)[N:1]=C=[C:2]=C[CH3:3] (rearrangement): broken N1-H4, C2-C3; formed C3-H4; activation energy 40.7 ± 0.7 kcal/mol, energy change -41.8 ± 0.7 kcal/mol

C[NH:1]C(CCl)N[C:2]C1=CC1 → C[N:1]1[C@H](CCl)N[C@H:2]1C1=CC1 (rearrangement): broken N1-H3; formed N1-C2, C2-H3; activation energy 52.9 ± 0.7 kcal/mol, energy change -15.1 ± 0.7 kcal/mol

CC[C@H]1[C@H]2[C@@H]1[S:1]2.O=C1N=C1O[CH2:2][Cl:3] → CCC1C2C1[S+:1]2[CH2:2]OC1=NC1=O.[Cl-:3] (substitution at carbon): broken C2-Cl3; formed S1-C2; activation energy 56.8 ± 0.9 kcal/mol, energy change 21.5 ± 0.9 kcal/mol

FCC1=C[CH:2]([NH2:1])[NH:3]CC1 → FC/C(=C/[CH:2]=[NH:1])CC[NH2:3] (rearrangement): broken N1-H4, C2-N3; formed N3-H4; activation energy 56.3 ± 0.6 kcal/mol, energy change 12.1 ± 0.6 kcal/mol

FCC1=C[CH:2]([NH2:1])NC[CH2:3]1 → FCC1=[CH:3]CN[CH:2]=C1.[NH3:1] (loss of ammonia): broken N1-C2, C3-H4; formed N1-H4; activation energy 58.2 ± 0.6 kcal/mol, energy change 11.8 ± 0.6 kcal/mol

N[CH:1]1C=C(CF)[CH2:2]C[NH:3]1 → N/[CH:1]=C/C(CF)=[CH:2]\C[NH2:3] (rearrangement): broken C1-N3, C2-H4; formed N3-H4; activation energy 66.3 ± 0.6 kcal/mol, energy change 12.7 ± 0.6 kcal/mol

NC1C=C(CF)[CH2:1]C[NH:2]1 → NC1C=C(CF)[CH-:1]C[NH2+:2]1 (hydrogen shift): broken C1-H3; formed N2-H3; activation energy 66.7 ± 0.6 kcal/mol, energy change 45.4 ± 0.6 kcal/mol

F[CH2:3]C1=C[CH:2]([NH2:1])NCC1 → F/[CH:3]=C1\C=[CH:2]NCC1.[NH3:1] (loss of ammonia): broken N1-C2, C3-H4; formed N1-H4; activation energy 78.2 ± 0.6 kcal/mol, energy change 8.6 ± 0.6 kcal/mol

N[CH:1]1[CH:2]=C(CF)CC[NH:3]1 → N/[CH:1]=[N:3]\CCC(CF)=[CH2:2] (rearrangement): broken C1-C2, N3-H4; formed C2-H4; activation energy 80.2 ± 0.6 kcal/mol, energy change 8.9 ± 0.6 kcal/mol